Reactions found by calculation (electronic energies, gas phase; relative to separate molecules; products apart, ions in contact; closed-shell steps only; from a machine-learned potential)

reactant: COC([CH:1](C[CH:3]=[O:4])OC(C)=O)=[O:2]
product: COC1=[C:1](OC(C)=O)C[CH:3]([OH:4])[O:2]1
bonds: broken C1–H5; formed O2–C3, O4–H5
barrier: 55 ± 1 kcal/mol
reaction energy: 24 ± 1 kcal/mol

reactant: COC(=O)C(OC(C)=O)[CH2:1]C=[O:2]
product: COC(=O)C(OC(C)=O)/[CH:1]=C/[OH:2]
bonds: broken C1–H3; formed O2–H3
barrier: 70 ± 1 kcal/mol
reaction energy: 8 ± 1 kcal/mol

reactant: COC(=O)C(CC=O)OC([CH3:1])=[O:2]
product: COC(=O)C(CC=O)OC(=[CH2:1])[OH:2]
bonds: broken C1–H3; formed O2–H3
barrier: 75 ± 1 kcal/mol
reaction energy: 27 ± 1 kcal/mol

reactant: COC(=O)[CH:4](CC=O)[O:3][C:1](C)=[O:2]
product: COC(=O)[C:4](CC=O)=[O:3].C[C:1][OH:2]
bonds: broken C1–O3, C4–H5; formed O2–H5
barrier: 96 ± 1 kcal/mol
reaction energy: 83 ± 1 kcal/mol

reactant: COC(=O)[CH:1](OC(C)=O)[CH2:2][CH:3]=O
product: COC(=O)[CH:1](OC(C)=O)[CH3:2].[O+]#[C-:3]
bonds: broken C1–H4, C2–C3, C3–H5; formed C1–H5, C2–H4
barrier: 107 ± 1 kcal/mol
reaction energy: -3 ± 1 kcal/mol

---

reactant: NCCN[PH2:3].OC(CS)[N:2]=[NH:1]
product: NCCN[PH:3][NH:1][NH:2]C(O)CS
bonds: broken P3–H4; formed N1–P3, N2–H4
barrier: 35 ± 1 kcal/mol
reaction energy: -31 ± 1 kcal/mol

reactant: NCCN[PH2:3].OC(CS)[N:2]=[NH:1]
product: NCCN[PH:3][N:2](C(O)CS)[NH2:1]
bonds: broken P3–H4; formed N1–H4, N2–P3
barrier: 35 ± 1 kcal/mol
reaction energy: -30 ± 1 kcal/mol

---

reactant: FSC#C[C:1]#C[CH2:2][Br:3]
product: FSC#C[C:1](=C=[CH2:2])[Br:3]
bonds: broken C2–Br3; formed C1–Br3
barrier: 50 ± 2 kcal/mol
reaction energy: 5 ± 1 kcal/mol

reactant: BrCC#C[C:3]#C[S:2][F:1]
product: BrCC#C[C:3](=C=[S:2])[F:1]
bonds: broken F1–S2; formed F1–C3
barrier: 58 ± 1 kcal/mol
reaction energy: -12 ± 1 kcal/mol

reactant: BrCC#C[C:4]#[C:3][S:2][F:1]
product: BrCC#C[C:4]1=[C:3]([F:1])[S:2]1
bonds: broken F1–S2; formed F1–C3, S2–C4
barrier: 62 ± 2 kcal/mol
reaction energy: 12 ± 1 kcal/mol

reactant: FS[C:1]#CC#C[CH2:2]Br
product: FS[CH:1]=C=C=C=[CH:2]Br
bonds: broken C2–H3; formed C1–H3
barrier: 79 ± 1 kcal/mol
reaction energy: 7 ± 1 kcal/mol

---

reactant: C=C(C)[C:1]([CH2:2]C[O:4]C)=[OH+:3]
product: C=C(C)[C:1](=[O:3])[O+:4](C)C[CH3:2]
bonds: broken C1–C2, O3–H5; formed C1–O4, C2–H5
barrier: 73 ± 1 kcal/mol
reaction energy: 15 ± 1 kcal/mol

reactant: C=C(C)C(=[OH+])C[CH2:1][O:2][CH3:3]
product: C=C(C)C(=[OH+])C[CH:1]=[O:2].[CH4:3]
bonds: broken C1–H4, O2–C3; formed C3–H4
barrier: 80 ± 1 kcal/mol
reaction energy: 7 ± 1 kcal/mol